Isomers by computed energy, kcal/mol (gas phase, electronic energies; best shapes found; from a machine-learned potential, ±0.6 kcal/mol)

isomer,energy
CC[C@H]1C(=O)CS[C@@H]1N,0.0
CCCC(=O)/N=C/SC,6.9
CCC(C=N)C(=O)SC,7.5
CC[C@H]1C(=O)N[C@H]1SC,9.0
CC[C@H]1C(O)=N[C@H]1SC,23.6
CCC(=C=O)C(N)SC,25.4
CC[C@@H]1[C@H](SC)N1C=O,28.6